Calculated reactions, lowest barriers found (electronic energies, gas phase; products apart; closed-shell steps only)

**CC(=O)CC(=O)/N=C/C(N)=O**

| product | barrier (kJ/mol) | reaction energy (kJ/mol) | kind |
|---|---|---|---|
| CC(=O)CC(=O)/N=C/C(=N)O | 205 ± 3 | 52 ± 3 | [1,3] hydrogen shift |
| C/C(O)=C\C(=O)/N=C/C(N)=O | 244 ± 3 | 21 ± 3 | [1,3] hydrogen shift |
| CC(=O)CC=O.N#CC(N)=O | 334 ± 3 | 88 ± 3 |  |

**Cc1ccc(/C=N\C(=O)CBr)cc1**

| product | barrier (kJ/mol) | reaction energy (kJ/mol) | kind |
|---|---|---|---|
| CC1=CC(CBr)/C(=C\N=C=O)C=C1 | 249 ± 9 | 54 ± 4 | [1,5] shift of a group |

**O=C(C[C@H]1CO1)/N=C\[C@H]1CO1**

| product | barrier (kJ/mol) | reaction energy (kJ/mol) | kind |
|---|---|---|---|
| C1=COCOC(CC2CO2)=N1 | 232 ± 3 | -48 ± 3 | [1,5] shift of a group |

**CC(=O)/C=N/C(=O)CC1CO1**

| product | barrier (kJ/mol) | reaction energy (kJ/mol) | kind |
|---|---|---|---|
| O=C(C[C@H]1CO1)N[C@H]1CC1=O | 233 ± 3 | 81 ± 3 |  |
| CC(=O)/C=N/C(=O)CCC=O | 253 ± 9 | -106 ± 3 |  |
| CC(=O)/C=N/C(=O)CC(C)=O | 257 ± 9 | -120 ± 3 |  |
| CC(=O)/C=N/C(O)=C\C1CO1 | 278 ± 3 | 43 ± 3 | [1,3] hydrogen shift |

**CS(=O)(=O)CC(=O)/N=C/OC(F)(F)F**

| product | barrier (kJ/mol) | reaction energy (kJ/mol) | kind |
|---|---|---|---|
| C=S(C)(=O)OC(N=C=O)OC(F)(F)F | 229 ± 4 | 187 ± 4 | [3,3] sigmatropic shift |
| CS(=O)(O)=CC(=O)/N=C/OC(F)(F)F | 251 ± 4 | 151 ± 4 | [1,3] hydrogen shift |
| CS(=O)(=O)C=C=O.N=COC(F)(F)F | 273 ± 4 | 124 ± 4 |  |
| C=S1(=O)CC(O)(/N=C/OC(F)(F)F)O1 | 279 ± 4 | 249 ± 4 |  |

**CC(=O)/C=N\C(=O)CC1CO1**

| product | barrier (kJ/mol) | reaction energy (kJ/mol) | kind |
|---|---|---|---|
| CC(=O)/C=N\C(=O)CC(C)=O | 262 ± 9 | -119 ± 3 |  |

**CC(=O)/C=N/C(=O)CS**

| product | barrier (kJ/mol) | reaction energy (kJ/mol) | kind |
|---|---|---|---|
| CC(=O)/C=[NH+]/C(=O)C[S-] | 106 ± 3 | 100 ± 3 | [1,4] hydrogen shift |
| CC(=O)/C=N/C1(O)CS1 | 147 ± 3 | 53 ± 3 |  |
| C=S.CC(=O)CN=C=O | 181 ± 3 | 55 ± 3 |  |
| O=C1CC1/N=C(\O)CS | 252 ± 3 | 132 ± 3 |  |
| CC(=O)/C=N/C(O)=C\S | 266 ± 3 | 45 ± 3 | [1,3] hydrogen shift |
| CC(O)=C=NC(=O)CS | 288 ± 3 | 107 ± 3 | [1,3] hydrogen shift |

**CC(=O)/N=C\C(F)F**

| product | barrier (kJ/mol) | reaction energy (kJ/mol) | kind |
|---|---|---|---|
| C/C(O)=N/C=C(F)F | 175 ± 2 | 33 ± 2 | [1,5] hydrogen shift |